Computed reactions, easiest found (gas phase, electronic energies; relative to separate molecules; machine-learned potential, ±0.7 kcal/mol)

Reactions of BCNC#CC.CC1C=C1P
- BCN=C=C(C)[C@H]1[C@H](C)[C@@H]1P: barrier 13.4 kcal/mol; energy change -60.5 kcal/mol  (addition)
- BCN=C=C(C)[C@]1(P)C[C@H]1C: barrier 16.1 kcal/mol; energy change -60.8 kcal/mol  (addition)

* * *

Reactions of CC1=CN2SC(=C=O)OC12
- C[C@]12C=N[C@H]1OC(=S)C2=O: barrier 12.7 kcal/mol; energy change -37.2 kcal/mol  ([3,3] sigmatropic shift)
- CC1=CN2SC(=O)C(=O)C12: barrier 20.6 kcal/mol; energy change -33.3 kcal/mol  ([3,3] sigmatropic shift)
- CC(/C=N\[S+]=C=C=O)=C\[O-]: barrier 32.5 kcal/mol; energy change -5.4 kcal/mol
- C=C1C=NC1OC(=S)C=O: barrier 59.9 kcal/mol; energy change -13.5 kcal/mol